Loss of hydrogen chloride, calculated (gas phase, no zero-point energy; products apart; closed-shell steps only)

(barrier, reaction energy; kJ/mol)
ClC1(Br)CCOC1 → BrC1=CCOC1.Cl: 249 ± 2, +70 ± 2
C/C(Cl)=C(\O)CN → C=C=C(O)CN.Cl: 297 ± 2, +151 ± 2
N/C=C(\Cl)CS → Cl.NC=C=CS: 287 ± 2, +143 ± 2
C[C@@H](N)/C(=C/O)[C@H](Cl)CCl → CC(N)C(/C=C\Cl)=C/O.Cl: 213 ± 3, +64 ± 3
CC(C)(CO)CCCl → C=CC(C)(C)CO.Cl: 230 ± 2, +78 ± 2
CC(C)(C)OC(=O)Cl → CC1(C)CC(=O)O1.Cl: 296 ± 2, +56 ± 2
CC1(CO)CC=C(Cl)N1 → CC1(CO)CC=C=N1.Cl: 397 ± 3, +326 ± 9
O=C[C@@H]1CC[C@H]1Cl → Cl.O=CC1=CCC1: 257 ± 2, +85 ± 2
C=C(Cl)C(C=N)CC → C=C=C(C=N)CC.Cl: 293 ± 2, +105 ± 2
CN1C[C@@H](N)NC[C@@]1(O)Cl → CN1CC(N)NCC1=O.Cl: 49 ± 3, -8 ± 3
C=C(F)[C@@](O)(Cl)[C@@H](C)N → C=C(F)/C(O)=C(\C)N.Cl: 188 ± 3, +54 ± 3
CC(C)(CF)C(=O)CCl → CC1(C)C(=O)CC1F.Cl: 358 ± 3, +60 ± 3
COC(C)(C)C(C)(Cl)CO → C=C(CO)C(C)(C)OC.Cl: 189 ± 3, +82 ± 3
CC1=NC2(Cl)ON=C2CC1 → CC1=CCC2=NOC2=N1.Cl: 160 ± 3, +73 ± 3
O=C[C@@H]1CC[C@H]1Cl → Cl.O=CC1C=CC1: 267 ± 2, +100 ± 2